Ring opening, calculated barrier and reaction energy (gas phase, electronic energies)

(barrier, reaction energy; kcal/mol)
- O=C1CN2CN=C=C12 → C=[N+]1CC([O-])=C1C#N: 5.5 ± 2.1, -64.1 ± 2.1
- CC12C=C(NCC1=N)PO2 → CC1=C/C(=[PH+]\[O-])NCC1=N: 6.6 ± 0.7, -50.5 ± 0.8
- NSC1=C(Br)C1 → C=C(Br)[C]SN: 18.7 ± 0.4, 1.5 ± 0.4
- CN1N=NS1 → C/N=N/N=S: 24.5 ± 2.0, 9.4 ± 0.4
- C=C(C1=C(C)OC1)C1NCO1 → C=C(C(=C)C1NCO1)C(C)=O: 29.7 ± 0.8, -21.8 ± 0.8
- C=NC(=S)C1(C)C=CN1 → C=NC(=S)/C(C)=C/C=N: 31.1 ± 0.7, -20.1 ± 0.7
- O=C(Cl)C(=O)C1C=CC1 → C=C/C=C/C(=O)C(=O)Cl: 31.3 ± 0.6, -14.0 ± 0.6
- C[C@H]1CN=C1[C@@H](CN)N=O → C=N/C(=C/C)C(CN)N=O: 37.1 ± 0.7, -1.3 ± 0.7
- CC1=N[C@H](Br)[C@@H]1C → C/C=C(C)\N=C\Br: 37.3 ± 0.5, -0.7 ± 0.5
- C=C1C=C(F)C1C → C=C=C/C(F)=C/C: 38.8 ± 0.5, 4.3 ± 0.5
- Br[C@H]1NN=C1[C@@H]1CO1 → N=N/C(=C\Br)C1CO1: 39.3 ± 0.6, -5.6 ± 0.6
- C[C@H]1CN=C1[C@@H](CN)N=O → C=N/C(=C\C)C(CN)N=O: 39.8 ± 0.7, -0.7 ± 0.7
- C=CN1O[C@H]2O[C@H]21 → C=CN1[CH-][O+]=CO1: 43.7 ± 2.1, 26.5 ± 2.1
- CC1(Cl)CNC1=S → C=[NH+]/C([S-])=C(\C)Cl: 49.8 ± 0.5, 35.7 ± 0.5